Computed reactions, easiest found (gas phase, electronic energies; reactants and products apart; closed-shell steps only; machine-learned potential)

{"reactant": "CC1=NN=CNC1N", "reactions_kcal_mol": [{"product": "Cc1cncnn1.N", "barrier": 46.3, "reaction_energy": 0.8, "error": 0.6, "type": "loss of ammonia"}, {"product": "C[C@H]1N=NC=N[C@H]1N", "barrier": 59.3, "reaction_energy": 15.5, "error": 0.6, "type": "[1,5] hydrogen shift"}, {"product": "CC1=CNC(N)N=N1", "barrier": 67.4, "reaction_energy": 7.8, "error": 2.1, "type": "[1,5] shift of a group"}, {"product": "C/C(C=N)=N/N=C\\N", "barrier": 69.7, "reaction_energy": 3.9, "error": 0.6}, {"product": "C=C1N=NCNC1N", "barrier": 74.5, "reaction_energy": 20.5, "error": 0.6, "type": "[1,5] hydrogen shift"}]}

{"reactant": "CCC1=C(C)CC1(C)NC", "reactions_kcal_mol": [{"product": "C=C(C)/C(CC)=C(\\C)NC", "barrier": 30.9, "reaction_energy": -4.8, "error": 0.7, "type": "ring opening"}, {"product": "CCC1=C(C)[CH-]C1(C)[NH2+]C", "barrier": 68.9, "reaction_energy": 62.9, "error": 0.7, "type": "[1,3] hydrogen shift"}, {"product": "C=C1CC(C)=C1CC.CN", "barrier": 71.8, "reaction_energy": 20.1, "error": 0.7, "type": "loss of methylamine"}, {"product": "CCC(=C(C)C)/C(C)=N/C", "barrier": 84.8, "reaction_energy": -8.9, "error": 0.7}]}

{"reactant": "CC(C)C(C)(Br)CN", "reactions_kcal_mol": [{"product": "Br.C=C(CN)C(C)C", "barrier": 42.4, "reaction_energy": 23.3, "error": 0.6, "type": "loss of hydrogen bromide"}, {"product": "Br.CC(C)=C(C)CN", "barrier": 42.6, "reaction_energy": 22.4, "error": 0.6, "type": "loss of hydrogen bromide"}, {"product": "Br.C/C(=C\\N)C(C)C", "barrier": 45.1, "reaction_energy": 17.9, "error": 0.6, "type": "loss of hydrogen bromide"}, {"product": "CC(C)[C@H](C)[C@H](N)Br", "barrier": 47.6, "reaction_energy": -1.2, "error": 0.6}, {"product": "CC(C)C(CN)CBr", "barrier": 62.6, "reaction_energy": 4.2, "error": 0.6}]}

{"reactant": "C=C1S[C@H]2C[C@@H]1NP2OC", "reactions_kcal_mol": [{"product": "COP1[C@@H]2C[C@@H]3N1[C@]3(C)S2", "barrier": 64.2, "reaction_energy": 10.0, "error": 0.7}, {"product": "COP1C=CC(C(C)=S)N1", "barrier": 78.5, "reaction_energy": 11.7, "error": 0.7}, {"product": "C=C1SCCC1/N=P\\OC", "barrier": 97.4, "reaction_energy": 13.1, "error": 0.7}, {"product": "C=CSC1C=CNP1OC", "barrier": 98.5, "reaction_energy": 18.3, "error": 0.7}, {"product": "C=C1SCCC1/N=P/OC", "barrier": 103.4, "reaction_energy": 12.2, "error": 0.7}]}

{"reactant": "C=C(Br)C#N.OC1CNCO1", "reactions_kcal_mol": [{"product": "CC(Br)=C=N.OC1CN=CO1", "barrier": 39.3, "reaction_energy": 7.9, "error": 0.8}, {"product": "C=C(Br)C(=N)N1COC(O)C1", "barrier": 48.8, "reaction_energy": -15.5, "error": 0.8, "type": "addition"}, {"product": "N=C=C(Br)CC1(O)CNCO1", "barrier": 78.4, "reaction_energy": -3.3, "error": 2.1, "type": "addition"}]}

{"reactant": "CC1(C)CB1S.O=C1CC=C1S", "reactions_kcal_mol": [{"product": "CC1(C)CB1SC(=O)C/C=C/S", "barrier": 48.9, "reaction_energy": -25.4, "error": 0.8}, {"product": "CC1(C)CB1S[C@H]1CC(=O)[C@@H]1S", "barrier": 53.4, "reaction_energy": -19.8, "error": 0.8, "type": "addition"}]}

{"reactant": "BC1(C)CC1=C.OCOCS", "reactions_kcal_mol": [{"product": "B[C@]1(C)C[C@@]1(C)SCOCO", "barrier": 49.9, "reaction_energy": -30.7, "error": 2.1, "type": "addition"}]}

{"reactant": "CC12CN1CC=CO2", "reactions_kcal_mol": [{"product": "C=CC=O.CC1=NC1", "barrier": 40.1, "reaction_energy": 27.1, "error": 0.6, "type": "retro-[4+2] cycloaddition"}, {"product": "C=C1CN1C/C=C\\O", "barrier": 52.2, "reaction_energy": 20.1, "error": 0.6}, {"product": "C=CCOC1(C)C=N1", "barrier": 60.2, "reaction_energy": 25.2, "error": 0.6}, {"product": "CC1(C)N=CC=CO1", "barrier": 63.0, "reaction_energy": -26.3, "error": 2.1}, {"product": "C=C1CNCC=CO1", "barrier": 69.5, "reaction_energy": -2.0, "error": 0.6}, {"product": "CC1=CN1C/C=C\\O", "barrier": 69.9, "reaction_energy": 44.5, "error": 0.6}]}

{"reactant": "C=C(C)C(Br)(Br)[SiH2]NO", "reactions_kcal_mol": [{"product": "C=C(C)C(Br)(Br)[SiH](N)O", "barrier": 45.3, "reaction_energy": -87.9, "error": 0.6}, {"product": "C=C(C)C(Br)(Br)N[SiH2]O", "barrier": 46.6, "reaction_energy": -71.3, "error": 2.1}, {"product": "C=C(C)C(Br)(Br)[SiH]=N.O", "barrier": 65.7, "reaction_energy": -7.9, "error": 0.7, "type": "loss of water"}, {"product": "CC1CON[SiH2]C1(Br)Br", "barrier": 66.2, "reaction_energy": -11.3, "error": 0.6}]}

{"reactant": "CCCC1=NOC/C(=C\\N)O1", "reactions_kcal_mol": [{"product": "C=C1O[C@](CCC)(N=O)[C@@H]1N", "barrier": 51.2, "reaction_energy": 27.2, "error": 0.8, "type": "[3,3] sigmatropic shift"}, {"product": "C=C(C=N)O/C(CCC)=N\\O", "barrier": 55.4, "reaction_energy": 6.1, "error": 0.8}, {"product": "CCCC1=NOCC(C=N)O1", "barrier": 64.8, "reaction_energy": -1.3, "error": 0.8, "type": "[1,3] hydrogen shift"}, {"product": "C=C=CN.CCCC(=O)N=O", "barrier": 74.3, "reaction_energy": 51.0, "error": 2.2, "type": "retro-[4+2] cycloaddition"}, {"product": "CCC=C=NOC/C(O)=C\\N", "barrier": 79.7, "reaction_energy": 32.0, "error": 0.8}, {"product": "CCC/C(O)=N/OCC#CN", "barrier": 84.2, "reaction_energy": 19.4, "error": 0.8}]}

{"reactant": "C1NC2=C1CS2.CC/C=C/Cl", "reactions_kcal_mol": [{"product": "C/C=C\\[C@H](Cl)[C@]12NC[C@H]1CS2", "barrier": 16.8, "reaction_energy": -64.1, "error": 0.8, "type": "addition"}]}

{"reactant": "N=CNCCCl", "reactions_kcal_mol": [{"product": "N/C=N/CCCl", "barrier": 48.4, "reaction_energy": 0.7, "error": 0.4, "type": "[1,3] hydrogen shift"}, {"product": "ClC1NCCN1", "barrier": 65.5, "reaction_energy": 0.3, "error": 0.5}, {"product": "C=CCl.N=CN", "barrier": 66.9, "reaction_energy": 22.4, "error": 0.5}, {"product": "C=CNC=N.Cl", "barrier": 68.6, "reaction_energy": 16.8, "error": 0.4, "type": "loss of hydrogen chloride"}, {"product": "C=NC=N.CCl", "barrier": 105.7, "reaction_energy": 31.2, "error": 0.4, "type": "loss of chloromethane"}]}